CCN=C=S with 16 partners: lowest computed barriers found (gas phase, no zero-point energy; relative to separate molecules; products in contact; closed-shell steps only; machine-learned potential)

barrier and reaction energy in kJ/mol
pyrrole → CC/N=C1/S[C@H]2C=C[C@@H]1N2   126 ± 3   64 ± 3
phosphine → CC/N=C(\P)S   162 ± 2   -11 ± 2
hydroxylamine → CC/N=C(/S)NO   137 ± 2   1 ± 2
ethanol → CCNC(=S)OCC   137 ± 2   -84 ± 2
furan → CC/N=C1/S[C@H]2C=C[C@@H]1O2   128 ± 3   39 ± 3
hydroxyborane → CCN(BO)C=S   59 ± 2   -191 ± 2
hydrogen chloride → CCNC(=S)Cl   103 ± 2   -35 ± 2
ozone → C/C=N/C#[S+].[O-]OO   86 ± 9   41 ± 9
ammonia → CC/N=C(\N)S   148 ± 2   -9 ± 2
trimethylphosphine → CCN(C(C)=S)P(C)C   330 ± 3   -69 ± 3
hydrazine → CC/N=C(/S)NN   139 ± 2   -10 ± 2
hydrogen sulfide → CCN=C(S)S   146 ± 2   -6 ± 2
hydrogen cyanide → C/C=N\C(=S)C=N   187 ± 2   22 ± 2
formic acid → CCNC(=S)OC=O   80 ± 2   -23 ± 2
acetic acid → CCNC(=S)OC(C)=O   76 ± 3   -27 ± 3
imidazole → CCNC(=S)C1C=NC=N1   179 ± 3   -10 ± 3